Calculated reaction energies (gas phase, no zero-point energy; reactants and products apart; from a machine-learned potential, ±0.7 kcal/mol)

**C#[N+][O-].COc1ccc(CN=C=O)cc1**
→ COc1ccc(C/N=c2/ocno2)cc1: ΔE = -24.8 kcal/mol
→ CO/N=C/C1C=C(CN=C=O)C=CC1=O: ΔE = -14.3 kcal/mol


**CP(C)CN=C=O.[SiH4]**
→ CP(C)CN([SiH3])C=O: ΔE = -32.6 kcal/mol
→ CP(C)C/N=C/O[SiH3]: ΔE = -30.7 kcal/mol
→ CP(C)C([SiH3])N=C=O.[H][H]: ΔE = +6.2 kcal/mol


**BC.O=C=NCCF**
→ CBO/C=N/CCF: ΔE = -39.5 kcal/mol
→ BO/C(C)=N/CCF: ΔE = -32.4 kcal/mol


**O=C=C=C(Cl)C(F)N=O**
→ O=C=C(N=O)/C(Cl)=C\F: ΔE = -15.4 kcal/mol
→ O=C=C/C(Cl)=C(/F)N=O: ΔE = -19.6 kcal/mol
→ O=C=C=C(F)C(Cl)N=O: ΔE = -2.7 kcal/mol


**CCO.O=C=NCC1CCC1**
→ CCOC(=O)NCC1CCC1: ΔE = -26.6 kcal/mol


**BC1C(=S)N(C)ON1OC**
→ BSC(/C=N\OC)=[N+](\C)[O-]: ΔE = -20.6 kcal/mol
→ Bc1non(C)c1=S.CO: ΔE = -31.6 kcal/mol
→ C[OH+][BH2-]c1non(C)c1=S: ΔE = -66.2 kcal/mol
→ BC1=C(S)N(C)ON1OC: ΔE = +3.4 kcal/mol


**CCN=C=O.c1cc[nH]c1**
→ CCN1C(=O)[C@@H]2C=C[C@H]1N2: ΔE = +11.7 kcal/mol
→ CCNC(=O)C1C=CN=C1: ΔE = -1.0 kcal/mol
→ C/C=N\C(=O)C1CC=CN1: ΔE = +9.9 kcal/mol
→ O=C=NCCC1C=CCN1: ΔE = +5.9 kcal/mol


**O=C=NCC(F)(F)F.S**
→ O=C(S)NCC(F)(F)F: ΔE = -18.3 kcal/mol
→ O/C(S)=N/CC(F)(F)F: ΔE = -3.9 kcal/mol
→ F.O=C=NCC(F)(F)S: ΔE = +4.9 kcal/mol